Calculated reactions (gas phase, electronic energies; reactants and products apart; closed-shell steps only)

reactant: CO[CH2:1][C:2](=O)[Br:3]
product: CO[CH:1]=[C:2]=O.[BrH:3]
bonds: broken C1-H4, C2-Br3; formed Br3-H4
barrier: 49.8 ± 0.5 kcal/mol
reaction energy: 39.6 ± 0.5 kcal/mol

reactant: O=[C:1](CO[CH3:3])[Br:2]
product: O=[CH:1]CO[CH2:3][Br:2]
bonds: broken C1-Br2, C3-H4; formed C1-H4, Br2-C3
barrier: 65.7 ± 0.4 kcal/mol
reaction energy: 8.2 ± 0.4 kcal/mol

reactant: BrC([CH2:1][O:3][CH3:4])=[O:2]
product: BrC(=[CH2:1])[OH:2].[O:3]=[CH2:4]
bonds: broken C1-O3, C4-H5; formed O2-H5
barrier: 67.7 ± 0.4 kcal/mol
reaction energy: 27.2 ± 0.4 kcal/mol

reactant: O=[C:1](CO[CH3:3])[Br:2]
product: O=[C:1]1CO[CH2:3]1.[BrH:2]
bonds: broken C1-Br2, C3-H4; formed C1-C3, Br2-H4
barrier: 68.5 ± 0.4 kcal/mol
reaction energy: 26.4 ± 0.5 kcal/mol

reactant: CO[CH2:1]C(Br)=[O:2]
product: CO/[CH:1]=C(\Br)[OH:2]
bonds: broken C1-H3; formed O2-H3
barrier: 77.8 ± 0.4 kcal/mol
reaction energy: 20.5 ± 0.4 kcal/mol

reactant: O=C(Br)[CH2:1][O:2][CH3:3]
product: O=C(Br)[CH:1]=[O:2].[CH4:3]
bonds: broken C1-H4, O2-C3; formed C3-H4
barrier: 89.6 ± 2.0 kcal/mol
reaction energy: 6.6 ± 0.4 kcal/mol

---

reactant: O=[CH:1][CH2:2]/C=[CH:3]/Cl
product: O=[CH:1][CH:3](Cl)C=[CH2:2]
bonds: broken C1-C2; formed C1-C3
barrier: 58.4 ± 0.4 kcal/mol
reaction energy: 1.1 ± 0.4 kcal/mol

reactant: Cl/[CH:1]=C/[CH2:2][CH:3]=[O:4]
product: Cl[CH:1]1C=[CH:2][CH2:3][O:4]1
bonds: broken C2-H5; formed C1-O4, C3-H5
barrier: 63.0 ± 2.0 kcal/mol
reaction energy: -3.9 ± 0.4 kcal/mol

reactant: Cl/C=C/[CH2:2]C=[O:1]
product: Cl/C=C/[CH:2]=C/[OH:1]
bonds: broken C2-H3; formed O1-H3
barrier: 65.5 ± 0.4 kcal/mol
reaction energy: 2.7 ± 0.4 kcal/mol

reactant: Cl/[CH:4]=[CH:3]/C[CH:2]=[O:1]
product: Cl[C@H:4]1[O:1][C@@H:2]2C[C@@H:3]21
bonds: formed O1-C4, C2-C3
barrier: 68.7 ± 2.0 kcal/mol
reaction energy: 28.6 ± 0.4 kcal/mol

reactant: O=CC/[CH:1]=[CH:2]/[Cl:3]
product: O=CC[C:1]#[CH:2].[ClH:3]
bonds: broken C1-H4, C2-Cl3; formed Cl3-H4
barrier: 73.8 ± 0.4 kcal/mol
reaction energy: 29.5 ± 0.4 kcal/mol

---

reactant: COCO[CH2:1]CCl.C[BH:2]C
product: COCO[CH:1](CCl)[B:2](C)C.[H:3][H:4]
bonds: broken C1-H3, B2-H4; formed C1-B2, H3-H4
barrier: 37.5 ± 0.7 kcal/mol
reaction energy: 5.8 ± 0.7 kcal/mol

reactant: C[BH:3][CH3:2].ClCCOCO[CH3:1]
product: C[BH:3][CH2:1]OCOCCCl.[CH4:2]
bonds: broken C1-H4, C2-B3; formed C1-B3, H4-C2
barrier: 40.5 ± 0.7 kcal/mol
reaction energy: -0.1 ± 0.7 kcal/mol

---

reactant: C=C[C:4](C)=[CH2:3].COCO[CH2:1]C=[O:2]
product: C=C[C:4](C)([O:2]/C=[CH:1]\OCOC)[CH3:3]
bonds: broken C1-H5; formed O2-C4, H5-C3
barrier: 42.2 ± 0.5 kcal/mol
reaction energy: -2.0 ± 0.5 kcal/mol

reactant: C=[CH:4]C(C)=[CH2:3].COCOC[CH:1]=[O:2]
product: C=[C:4]=C(C)[CH2:3][O:2][CH2:1]COCOC
bonds: broken C4-H5; formed C1-H5, O2-C3
barrier: 59.6 ± 0.5 kcal/mol
reaction energy: 9.3 ± 0.5 kcal/mol